[3,3] sigmatropic shift, calculated reaction energy (electronic energies, gas phase; closed-shell steps only; from a machine-learned potential, ±0.7 kcal/mol)

reaction energy in kcal/mol
C=NCC(N)C(=C)CCN | C=NCC/C(=C\N)CCN | -5
SC1(OC#CCl)C=CCCC1 | O=C=C(Cl)C1C=C(S)CCC1 | -43
C=CC(C)O/C(C)=C/CC | C/C=C\CC(CC)C(C)=O | -22
C=C1CCC(=O)C(=S)O1 | C=C1COC(=C)C(=S)O1 | 16
C=C=C(N)N(O)C(F)=S | NC#CCS/C(F)=N/O | 5
C=C(C(C)=N)N(C)OC#N | C/N=C(\CN=C=O)C(C)=N | -63